Loss of methanethiol, calculated (gas phase, electronic energies; products apart; closed-shell steps only; ±3 kJ/mol)

(reaction energy; kJ/mol)
CS/C(=C\C(C)F)NCO>>CC(F)C=C=NCO.CS  125
CO/C(=C\C(C)SC)OC#N>>CC=C=C(OC)OC#N.CS  164
CCCC(C)(CC)SC>>C=C(CC)CCC.CS  95
CCOCC#CCSC>>C=C=C=COCC.CS  104
CSC(C)(C)/N=N\S>>CC(C)=NN=S.CS  88